Computed reactions, easiest found (electronic energies, gas phase; products apart; ±2 kJ/mol)

# CCC[C@@H]1CC(=O)[C@@H]1C
- C=CCCC.CC=C=O: activation energy 194 kJ/mol, ΔE 115 kJ/mol  (retro-[2+2] cycloaddition)
- C/C=C\CCC.C=C=O: activation energy 209 kJ/mol, ΔE 105 kJ/mol  (retro-[2+2] cycloaddition)
- CCCC1CC(O)=C1C: activation energy 328 kJ/mol, ΔE 48 kJ/mol
- CCC[C@H]1[C@@H](C)[C@H]1C=O: activation energy 332 kJ/mol, ΔE 35 kJ/mol

* * *

# CCSC(C)=C=O
- C=C.CC(=S)C=O: activation energy 230 kJ/mol, ΔE 99 kJ/mol  (loss of ethylene)
- CC#CO.CC=S: activation energy 267 kJ/mol, ΔE 219 kJ/mol
- CC=C=O.CC=S: activation energy 291 kJ/mol, ΔE 98 kJ/mol
- C=C(C=O)SCC: activation energy 294 kJ/mol, ΔE -3 kJ/mol  ([1,3] hydrogen shift)
- CCC1(C)SC1=O: activation energy 303 kJ/mol, ΔE -26 kJ/mol